Computed activation energies (gas phase, electronic energies; relative to the pair in contact; machine-learned potential, ±0.04 eV)

{
  "reactant": "C=C[O-].CSC(=O)CS(C)(=O)=O",
  "reactions_ev": [
    {
      "product": "C=CO.CSC(=O)C=S(C)(=O)[O-]",
      "barrier": 0.17,
      "type": "hydrogen transfer between molecules"
    },
    {
      "product": "C=COC([O-])(CS(C)(=O)=O)SC",
      "barrier": 0.17,
      "type": "addition"
    },
    {
      "product": "C=CO.C=S(=O)([O-])CC(=O)SC",
      "barrier": 0.52,
      "type": "hydrogen transfer between molecules"
    }
  ]
}

---

{
  "reactant": "C=C[O-].CSC(=O)CCc1ccccc1",
  "reactions_ev": [
    {
      "product": "C=CO.CS/C([O-])=C/Cc1ccccc1",
      "barrier": 0.32,
      "type": "hydrogen transfer between molecules"
    },
    {
      "product": "C=C([O-])SC.C=COC1C=CC=CC1=C",
      "barrier": 2.6
    }
  ]
}

---

{
  "reactant": "C=C[O-].COc1ccc(CC(=O)SC)cc1",
  "reactions_ev": [
    {
      "product": "CC=O.COc1ccc(/C=C(\\[O-])SC)cc1",
      "barrier": 0.39,
      "type": "hydrogen transfer between molecules"
    }
  ]
}

---

{
  "reactant": "C=CCCC(=O)SC.C=C[O-]",
  "reactions_ev": [
    {
      "product": "C=CCCC([O-])(OC=C)SC",
      "barrier": 0.11,
      "type": "addition"
    },
    {
      "product": "C=CC/C=C(\\[O-])SC.C=CO",
      "barrier": 0.35,
      "type": "hydrogen transfer between molecules"
    },
    {
      "product": "CC=O.[CH2-]/C=C\\CC(=O)SC",
      "barrier": 1.07,
      "type": "hydrogen transfer between molecules"
    }
  ]
}

---

{
  "reactant": "C=C[O-].CSC(=O)CN",
  "reactions_ev": [
    {
      "product": "C=CO.CS/C([O-])=C/N",
      "barrier": 0.4,
      "type": "hydrogen transfer between molecules"
    },
    {
      "product": "C=COC.NCC(=O)[S-]",
      "barrier": 2.47,
      "type": "substitution at carbon"
    },
    {
      "product": "CS/C(=C/[NH-])OCCO",
      "barrier": 2.54
    }
  ]
}

---

{
  "reactant": "CC(=O)[O-].CSC(=O)CC#N",
  "reactions_ev": [
    {
      "product": "CC(=O)O.CS/C([O-])=C/C#N",
      "barrier": 0.17,
      "type": "hydrogen transfer between molecules"
    },
    {
      "product": "CC(=O)OC(=O)CC#N.C[S-]",
      "barrier": 0.83,
      "type": "substitution at carbon"
    },
    {
      "product": "COC(C)=O.N#CCC(=O)[S-]",
      "barrier": 2.64,
      "type": "substitution at carbon"
    }
  ]
}

---

{
  "reactant": "CC(=O)[O-].CSC(=O)CC(F)(F)F",
  "reactions_ev": [
    {
      "product": "CC(=O)O.CS/C([O-])=C/C(F)(F)F",
      "barrier": 0.4,
      "type": "hydrogen transfer between molecules"
    },
    {
      "product": "CC(=O)OC(=O)CC(F)(F)F.C[S-]",
      "barrier": 0.85,
      "type": "substitution at carbon"
    },
    {
      "product": "COC(C)=O.O=C([S-])CC(F)(F)F",
      "barrier": 2.61,
      "type": "substitution at carbon"
    }
  ]
}

---

{
  "reactant": "CC(=O)[O-].CSC(=O)CC(C)C",
  "reactions_ev": [
    {
      "product": "CC(=O)O.CS/C([O-])=C/C(C)C",
      "barrier": 0.44,
      "type": "hydrogen transfer between molecules"
    },
    {
      "product": "CC(C)CC(=O)[S-].COC(C)=O",
      "barrier": 2.69,
      "type": "substitution at carbon"
    }
  ]
}